Calculated reactions, lowest barriers found (gas phase, no zero-point energy; reactants and products apart; from a machine-learned potential)

reaction, reaction energy, barrier (kcal/mol)
CC#CC(C)(OCCl)C(C)C>>CC=C=C(C)C(C)C.O=CCl  2.6 ± 0.8  40.6 ± 0.8
CC#CC(C)(OCCl)C(C)C>>C=CC.CC=C=C(C)OCCl  27.8 ± 0.8  60.9 ± 0.8
CC#CC(C)(OCCl)C(C)C>>C/C=C1/C(C)(C)C1(C)OCCl  4.8 ± 0.8  81.5 ± 2.1
FC#CS[C@]1(Br)COC[C@H]1Cl>>ClC1=C(Br)COC1.FC=C=S  1.5 ± 0.8  42.4 ± 0.8
C=CS/C=C/F.NC1=CCCB1>>[NH2+]=C1C=CC[BH-]1CCS/C=C/F  -18.2 ± 0.8  15.1 ± 0.9
C[C@H](N)[C@@H]1C[C@H](O)O[C@@H]1Cl>>C[C@H](N)[C@H](CC=O)[C@H](O)Cl  7.4 ± 0.7  48.4 ± 0.7
C[C@H](N)[C@@H]1C[C@H](O)O[C@@H]1Cl>>C[C@H](N)[C@@H]1C=CO[C@@H]1Cl.O  20.9 ± 0.7  75.2 ± 0.7
C[C@H](N)[C@@H]1C[C@H](O)O[C@@H]1Cl>>CC=N.O[C@H]1CC[C@@H](Cl)O1  20.2 ± 0.7  105.0 ± 0.7
C[C@H](N)[C@@H]1C[C@H](O)O[C@@H]1Cl>>C[C@H]1C[C@H](O)O[C@H](Cl)[C@@H]1N  -0.3 ± 0.7  117.7 ± 0.8
C#CC(S)PO.O=CSC#CBr>>[O-]P/C(C=[SH+])=C\C(O)SC#CBr  -2.1 ± 0.8  31.9 ± 0.8
C#CC(S)PO.O=CSC#CBr>>O=CS/C(C=C=C(S)PO)=C\Br  -51.0 ± 0.8  33.1 ± 0.8
C#CC(S)PO.O=CSC#CBr>>C#CC(S)P(O)OCSC#CBr  -31.2 ± 0.8  42.8 ± 0.8
CC(S)C(=N)N(C)C>>C[C@H]1S[C@]1(N)N(C)C  6.8 ± 0.6  32.9 ± 0.6
CC(S)C(=N)N(C)C>>CNC(=N)C(C)SC  -10.0 ± 0.6  67.9 ± 0.6
CC(S)C(=N)N(C)C>>CC(=S)C(=N)N(C)C.[H][H]  31.5 ± 0.6  85.0 ± 0.6